Computed reactions, easiest found (electronic energies, gas phase; products apart; closed-shell steps only)

reaction, reaction energy, barrier (kJ/mol)
C[C@H]1[C@H](NN)CCCP1C>>CC1C(=N)CCCP1C.N,-79 ± 3,305 ± 3
C[C@H]1[C@H](NN)CCCP1C>>CCC(CC/C=P\C)NN,104 ± 3,333 ± 9
C[C@H]1[C@H](NN)CCCP1C>>C=PCCCC(CC)NN,112 ± 3,397 ± 3
C[C@H]1[C@H](NN)CCCP1C>>CCP(C)CCC/C=N\N,37 ± 3,419 ± 3